Computed reactant, transition state and product (gas phase, no zero-point energy; machine-learned potential, ±0.6 kcal/mol)

C[C@H]1CNO[C@H](S)C1 → CC(CC=S)CNO

Reactant (Å):
C -0.7 1.6 -1.5
C -0.2 0.8 -0.3
C -1.3 0.2 0.5
N -1.0 -0.7 1.6
O -0.2 -1.8 1.0
C 1.0 -1.4 0.4
S 2.2 -0.6 1.5
C 0.7 -0.4 -0.8
H -1.3 1.0 -2.1
H 0.2 2.0 -2.0
H -1.2 2.5 -1.1
H 0.4 1.4 0.4
H -2.0 -0.3 -0.1
H -1.9 1.1 1.0
H -0.3 -0.2 2.2
H 1.4 -2.3 0.0
H 2.4 -1.7 2.2
H 0.1 -1.0 -1.5
H 1.6 -0.1 -1.3

Transition state (Å), 41.4 kcal/mol above it:
C -1.4 1.7 -0.4
C -0.4 0.7 0.2
C -1.1 -0.6 0.6
N -0.2 -1.6 1.2
O 0.8 -2.0 0.2
C 1.6 -0.7 -0.4
S 2.7 -0.6 1.0
C 0.7 0.4 -0.9
H -2.2 2.0 0.3
H -0.9 2.6 -0.7
H -1.9 1.3 -1.3
H 0.1 1.1 1.1
H -1.6 -1.0 -0.3
H -1.9 -0.4 1.3
H 0.4 -1.1 1.9
H 2.1 -1.2 -1.3
H 1.7 -2.0 0.8
H 1.3 1.2 -1.1
H 0.2 0.0 -1.8

Product (Å), at 15.3 kcal/mol:
C -1.3 1.7 -0.4
C -0.3 0.7 0.2
C -1.0 -0.5 0.7
N -0.3 -1.6 1.3
O 0.4 -2.3 0.2
C 2.1 -0.1 -0.4
S 2.8 0.1 1.0
C 0.7 0.3 -0.9
H -2.1 1.9 0.4
H -0.8 2.6 -0.7
H -1.8 1.3 -1.2
H 0.2 1.2 1.0
H -1.7 -0.9 -0.0
H -1.7 -0.2 1.5
H 0.5 -1.2 1.8
H 2.7 -0.6 -1.2
H 0.1 -3.2 0.3
H 0.9 1.2 -1.5
H 0.3 -0.4 -1.6

Changing bonds at start, saddle and product (Å; atoms numbered as listed): O5–C6 1.42, 1.57, 2.87; S7–H17 1.34, 1.75, 4.31; O5–H17 2.86, 1.17, 0.96